Calculated reactions (gas phase, electronic energies; closed-shell steps only; machine-learned potential)

From F[C@H]1S[C@H]1Cl
- FC(Cl)C=S: barrier 50.5 ± 0.3 kcal/mol
- F/C(S)=C/Cl: barrier 52.1 ± 2.0 kcal/mol
- F/C(S)=C\Cl: barrier 53.7 ± 2.0 kcal/mol
- F/C=C(\S)Cl: barrier 56.0 ± 2.0 kcal/mol
- F/C=C(/S)Cl: barrier 57.0 ± 2.0 kcal/mol

From C#C/C(C=C=NCBr)=C(\C)F
- C#C[C@]1([C@H](C)F)C=C1/N=C\Br: barrier 62.9 ± 0.8 kcal/mol

From CC1(PN)CCC1=O
- CC1=C(O)CC1.N=P: barrier 43.3 ± 0.6 kcal/mol
- C/C(CCC=O)=P\N: barrier 44.3 ± 0.6 kcal/mol
- CC(=P)CCC(N)=O: barrier 48.3 ± 0.6 kcal/mol
- C/C(CCC=O)=P/N: barrier 51.5 ± 0.6 kcal/mol
- C=C(C)PN.C=C=O: barrier 55.4 ± 0.6 kcal/mol
- CCC(=O)/C(C)=P/N: barrier 55.9 ± 2.1 kcal/mol
- C=C(CCC=O)PN: barrier 77.5 ± 0.6 kcal/mol
- CC1CCC1=O.N=P: barrier 88.2 ± 0.6 kcal/mol

From C[C@H]1CNO[C@@](C)(O)N1
- CC1=NC(C)CNO1.O: barrier 45.3 ± 0.6 kcal/mol
- CC(=O)NC(C)CNO: barrier 47.1 ± 0.6 kcal/mol
- C/C(O)=N/C(C)CNO: barrier 54.5 ± 0.6 kcal/mol
- C/C(O)=N\C(C)CNO: barrier 59.1 ± 0.6 kcal/mol
- CC1C[NH+]([O-])C(C)(O)N1: barrier 62.1 ± 2.1 kcal/mol
- CC(C=N)NC(C)(O)O: barrier 63.5 ± 2.1 kcal/mol
- C[C@@H]1N[C@](C)(O)O[C@@H]1N: barrier 73.7 ± 0.6 kcal/mol